Easiest reactions found, calculated (gas phase, no zero-point energy; products apart; closed-shell steps only; from a machine-learned potential)

# CSC#CCN
→ CS[C]/C=C\N: ΔE = 10 ± 1 kcal/mol, barrier 58 ± 1 kcal/mol  ([1,2] hydrogen shift)
→ CC(=C=S)CN: ΔE = -15 ± 1 kcal/mol, barrier 65 ± 2 kcal/mol  ([1,3] shift of a group)
→ C#CSC.C=N: ΔE = 25 ± 1 kcal/mol, barrier 79 ± 1 kcal/mol
→ CS/C=C1\CN1: ΔE = 8 ± 1 kcal/mol, barrier 88 ± 1 kcal/mol